Calculated reaction energies (electronic energies, gas phase; products apart; closed-shell steps only; machine-learned potential)

Start: CC(C)C1=COC(=N)C1
* CC(C)/C(=C/O)CC#N, reaction energy 3.4 ± 0.6 kcal/mol
* CC(C)C(C=O)C=C=N, reaction energy 22.8 ± 0.6 kcal/mol
* CC(C)/C(C=O)=C/C=N, reaction energy 12.0 ± 0.7 kcal/mol
* CC(C)C1=CO[C@H]2N[C@@H]12, reaction energy 27.1 ± 0.6 kcal/mol
* C/C(=C\OC#N)C(C)C, reaction energy 22.1 ± 0.6 kcal/mol


Start: CC[C@@H]1O[C@@H]([C@H](C)Br)O1
* CC(Br)C=O.CCC=O, reaction energy -0.3 ± 0.6 kcal/mol
* Br.C=C[C@@H]1O[C@@H](CC)O1, reaction energy 24.5 ± 0.7 kcal/mol


Start: OC[C@]12CCC[C@H]1C2
* C=C1CCCC1CO, reaction energy -4.7 ± 0.3 kcal/mol
* C1CCC2(CC1)CO2, reaction energy -0.9 ± 0.3 kcal/mol
* O=CC1CCCCC1, reaction energy -19.4 ± 0.3 kcal/mol
* C[C@@H]1CCC[C@@H]1C=O, reaction energy -14.1 ± 0.3 kcal/mol
* C[C@@H]1CCC[C@@]12CO2, reaction energy 5.9 ± 0.3 kcal/mol
* CC1CCC=C1CO, reaction energy -6.3 ± 0.3 kcal/mol
* CC1CCC/C1=C\O, reaction energy -8.6 ± 0.3 kcal/mol